Lowest calculated barriers found (electronic energies, gas phase; products apart; closed-shell steps only; from a machine-learned potential)

SP1C=C2OCC=C21
  C=C1OCC=C1P=S   activation energy 148 ± 2 kJ/mol, ΔE = -71 ± 2 kJ/mol
  C=C[C@@]12C(=O)[C@@H]1P2S   activation energy 164 ± 3 kJ/mol, ΔE = 38 ± 2 kJ/mol
  C1CC2=C(O1)C1SP21   activation energy 214 ± 3 kJ/mol, ΔE = 14 ± 2 kJ/mol
  S=P/C=C1\C=CCO1   activation energy 218 ± 2 kJ/mol, ΔE = -105 ± 2 kJ/mol

* * *

C=C/N=C(/F)CCNC
  C/C=N\C(F)=C\CNC   activation energy 181 ± 3 kJ/mol, ΔE = 28 ± 3 kJ/mol
  CNC[C@@H]1CC=N[C@@H]1F   activation energy 339 ± 3 kJ/mol, ΔE = -50 ± 3 kJ/mol

* * *

CC(=O)OC1=CC(=O)OC1([O-])F
  CC(=O)OC1(F)C=C([O-])OC1=O   activation energy 40 ± 4 kJ/mol, ΔE = -16 ± 4 kJ/mol
  CC(=O)O/C(=C/C(=O)F)C(=O)[O-]   activation energy 73 ± 4 kJ/mol, ΔE = -11 ± 4 kJ/mol

* * *

C=CCC(=C)OC(O)(O)Cl
  C=CCC(=C)OC(=O)O.Cl   activation energy 63 ± 3 kJ/mol, ΔE = -45 ± 3 kJ/mol
  C=CCC(C)=O.O=C(O)Cl   activation energy 115 ± 3 kJ/mol, ΔE = -59 ± 3 kJ/mol
  C=CCC(=C)OC(=O)Cl.O   activation energy 186 ± 3 kJ/mol, ΔE = -1 ± 3 kJ/mol
  C=C1CCCOC(O)(Cl)O1   activation energy 257 ± 3 kJ/mol, ΔE = -36 ± 3 kJ/mol

* * *

CC1=NCCC1(O)C=C=O
  C[C@@]12N=CC[C@]1(O)[C@@H]2C=O   activation energy 213 ± 3 kJ/mol, ΔE = 42 ± 3 kJ/mol
  C=C=O.CC1=NCCC1=O   activation energy 244 ± 3 kJ/mol, ΔE = 35 ± 3 kJ/mol
  CC1=NCC=C1C=C=O.O   activation energy 256 ± 3 kJ/mol, ΔE = 24 ± 3 kJ/mol
  CC1=NCCC12CC(=O)O2   activation energy 268 ± 3 kJ/mol, ΔE = -73 ± 3 kJ/mol
  C=C=O.CC1=C(O)CC=N1   activation energy 269 ± 3 kJ/mol, ΔE = 89 ± 3 kJ/mol
  C[C@@]12N=CC[C@]1(O)CC2=O   activation energy 271 ± 3 kJ/mol, ΔE = -1 ± 3 kJ/mol
  C[C@@]12NCC[C@]1(C=C=O)O2   activation energy 292 ± 3 kJ/mol, ΔE = 54 ± 3 kJ/mol
  CC1=NCCC12C=C(O)O2   activation energy 295 ± 3 kJ/mol, ΔE = 58 ± 3 kJ/mol
  CC/N=C(/C)C(=O)C=C=O   activation energy 343 ± 3 kJ/mol, ΔE = 21 ± 3 kJ/mol
  C/C=N/CCC(=O)C=C=O   activation energy 347 ± 3 kJ/mol, ΔE = 8 ± 3 kJ/mol

* * *

N#C/C(=C\CS)CNN
  N#CC1(CNN)CCS1   activation energy 227 ± 9 kJ/mol, ΔE = 10 ± 3 kJ/mol
  N=C1SCC=C1CNN   activation energy 266 ± 3 kJ/mol, ΔE = -47 ± 3 kJ/mol
  C=NN.N=C=C=CCS   activation energy 278 ± 3 kJ/mol, ΔE = 231 ± 3 kJ/mol
  N.N#C/C(C=N)=C\CS   activation energy 291 ± 3 kJ/mol, ΔE = -51 ± 3 kJ/mol
  NNCC1(/C=C/S)C=N1   activation energy 295 ± 9 kJ/mol, ΔE = 182 ± 3 kJ/mol
  N#C/C(=C\NN)CCS   activation energy 299 ± 3 kJ/mol, ΔE = -26 ± 3 kJ/mol

* * *

CN1CN2CC1CO2
  C=NCC(C=O)NC   activation energy 286 ± 2 kJ/mol, ΔE = -110 ± 2 kJ/mol
  C[NH+]1CN2C[C-]1CO2   activation energy 309 ± 2 kJ/mol, ΔE = 196 ± 2 kJ/mol

* * *

CC1=CN/C1=C1\CO1
  C=C([O-])C1=[NH+]C=C1C   activation energy 113 ± 9 kJ/mol, ΔE = 20 ± 9 kJ/mol
  CC(=C=C1CO1)C=N   activation energy 146 ± 2 kJ/mol, ΔE = -35 ± 2 kJ/mol
  CC1=CN/C1=C\C=O   activation energy 249 ± 9 kJ/mol, ΔE = -155 ± 2 kJ/mol
  CC1=CN=C1C1CO1   activation energy 274 ± 2 kJ/mol, ΔE = 47 ± 2 kJ/mol